Computed reactions and their energies (gas phase, electronic energies; reactants and products apart; closed-shell steps only; machine-learned potential)

reaction, reaction energy (kcal/mol)
CNC(=O)NC -> C/N=C(/O)NC | +16.3 ± 0.4
CNC(=O)NC -> C/N=C(\[O-])[NH2+]C | +31.1 ± 0.4
CNC(=O)NC -> CNC(=N)OC | +19.2 ± 0.4
CNC(=O)NC -> CNC1(O)CN1 | +42.1 ± 0.4
C=C(S)C(C)PN -> C/C=C(\C)S.N=P | +32.7 ± 0.5
C=C(S)C(C)PN -> C[C@H]1P(N)[C@]1(C)S | -2.6 ± 0.5
C=C(S)C(C)PN -> C/C=C(/S)CPN | +0.4 ± 0.5
C=C(S)C(C)PN -> C[C@H]1[C@@H](S)CP1N | -6.2 ± 0.5
C=C(S)C(C)PN -> CC(=S)C(C)PN | -7.4 ± 0.5
C=C(S)C(C)PN -> C=C(CC)SPN | -11.6 ± 0.5
C#CCF.O=C1CCCN1 -> FC/C=C/OC1=NCCC1 | -18.8 ± 0.7
C#CCF.O=C1CCCN1 -> C=C(CF)OC1=NCCC1 | -17.5 ± 0.7
C#CCF.O=C1CCCN1 -> OC1(C=C=CF)CCCN1 | +2.4 ± 0.7
C#CCF.O=C1CCCN1 -> O=C1CCCC=C(CF)N1 | -44.1 ± 0.7
CCN1CPC1(F)Cl -> CCN1CP=C1F.Cl | +13.6 ± 0.6
CCN1CPC1(F)Cl -> CCN1CP=C1Cl.F | +9.3 ± 0.6
CCN1CPC1(F)Cl -> CC/N=C(\F)PCCl | -6.4 ± 0.6
CCN1CPC1(F)Cl -> C=P.CC/N=C(/F)Cl | +20.1 ± 0.6
CCN1CPC1(F)Cl -> C=P.CC/N=C(\F)Cl | +22.0 ± 0.6
CCCSC(=O)/C=N/C[SiH2]O -> CCCSC(=O)C1NC[SiH2]O1 | +1.8 ± 0.8
CCCSC(=O)/C=N/C[SiH2]O -> C=CC.O[SiH2]C/N=C/C(O)=S | +25.8 ± 0.8
CCCSC(=O)/C=N/C[SiH2]O -> CCCSC(O)=C=NC[SiH2]O | +32.9 ± 0.8
CCCSC(=O)/C=N/C[SiH2]O -> CCCSC(=O)/C=N/C.O=[SiH2] | +45.4 ± 0.8
CCCSC(=O)/C=N/C[SiH2]O -> C=CC.O=C(S)/C=N/C[SiH2]O | +26.2 ± 0.8
C/C(=N\OCO)C([SiH3])Br -> C/C(=[NH+]\[O-])C([SiH3])Br.C=O | +30.1 ± 0.6
C/C(=N\OCO)C([SiH3])Br -> C/C(C[SiH2]Br)=N\OCO | -36.2 ± 0.6
C/C(=N\OCO)C([SiH3])Br -> C/C(=N\O)C([SiH3])Br.C=O | +18.4 ± 0.6
C/C(=N\OCO)C([SiH3])Br -> CC(=N)C([SiH3])Br.O=CO | -32.6 ± 0.6
C/C(=N\OCO)C([SiH3])Br -> C=O.C[C@H](N=O)[C@@H]([SiH3])Br | +38.1 ± 0.6
C[N+](C)([BH2-]O)CN -> CN.CN(C)BO | -18.2 ± 0.5
CN1CC=C(N)CC1 -> C=CC(N)CCN=C | +19.0 ± 0.6
CN1CC=C(N)CC1 -> CN1CCC(=N)CC1 | -3.5 ± 0.6
CN1CC=C(N)CC1 -> C=CC(N)C/C=N/C | +15.7 ± 0.6
CN1CC=C(N)CC1 -> C[NH+]1CC=C([NH-])CC1 | +48.0 ± 0.6
C=C[SiH2]N(C)N -> CN1NCC[SiH2]1 | -11.2 ± 0.4
C=C[SiH2]N(C)N -> C=C[SiH](N)NC | -55.0 ± 0.4
C=C[SiH2]N(C)N -> C=C.CN1N[SiH2]1 | +32.5 ± 0.4
C=C[SiH2]N(C)N -> C=C[SiH2]N=C.N | -7.3 ± 0.4
C=C[SiH2]N(C)N -> C=C[SiH]1CN1N.[H][H] | +49.6 ± 0.4
C=C[SiH2]N(C)N -> CC1NN(C)[SiH2]1 | +7.3 ± 0.4
CNC(O)(O)NC -> CNC(=O)NC.O | -12.9 ± 0.5
CNC(O)(O)NC -> CN.CNC(=O)O | -10.4 ± 0.5
CNC(O)(O)NC -> CN.CN=C(O)O | +9.7 ± 0.5
CC1=C(O)C(=O)CO1 -> CC(=O)/C(O)=C1\CO1 | +40.5 ± 0.3
CC1=C(O)C(=O)CO1 -> Cc1occ(O)c1O | +9.9 ± 0.3
CC1=C(O)C(=O)CO1 -> CC1OCC(=O)C1=O | +10.9 ± 0.3
NC1=NCONCC1 -> N=C1CCNOCN1 | +1.5 ± 0.6
NC1=NCONCC1 -> C=N/C(N)=C\CNO | +20.8 ± 0.6
NC1=NCONCC1 -> C=NC(=N)CC[NH2+][O-] | +28.5 ± 0.6
NC1=NCONCC1 -> NC1=CCNOCN1 | +7.7 ± 0.6